Easiest computed reactions found for CC(=N)NC(C)=O, by partner (electronic energies, gas phase; reactants and products apart; closed-shell steps only; machine-learned potential, ±0.6 kcal/mol)

hydrogen bromide: CC(=N)N.CC(=O)Br, barrier 24.5 kcal/mol, ΔE 6.4 kcal/mol
cyclopentadiene: CC(=O)N[C@@]1(C)N[C@H]2C=C[C@@H]1C2, barrier 27.1 kcal/mol, ΔE -11.0 kcal/mol
phosphine: CC(=O)NC(C)(N)P, barrier 35.1 kcal/mol, ΔE -10.7 kcal/mol
methanol: COC(C)(N)NC(C)=O, barrier 43.5 kcal/mol, ΔE -13.3 kcal/mol
trimethylphosphine: CC(=N)N.CC(=O)CP(C)C, barrier 90.5 kcal/mol, ΔE 7.6 kcal/mol